Isomers, calculated energies in kcal/mol (gas phase, no zero-point energy; best shapes found; machine-learned potential, ±0.7 kcal/mol)

isomer,energy
CO[C@H]1SCO[C@H]1C#N,0.0
COCC(C#N)OC=S,6.7
COC(C=C=N)SC=O,14.1

isomer,energy
C/C=C(/C)C(=O)/C=N/CC,0.0
C=C/C=C(\C=N\CC)OC,18.0
CC=C=C(/C=N/CC)OC,33.6
C/C=N/C1C(CC)=C1OC,47.7

isomer,energy
C/C=C(/NP(C)N)C(C)N,0.0
C[C@H](N)C(=N)[C@@H](C)P(C)N,3.2
C/C=C(/[NH2+]P(C)N)[C-](C)N,56.6

isomer,energy
C/C=C1\CCN1C=O,0.0
CCC1=NC(C=O)C1,8.8
C/C=C1\C[C@H]2[C@@H](O)N12,34.8